Computed reactions and their energies (gas phase, no zero-point energy; products apart; closed-shell steps only; ±0.6 kcal/mol)

C[C@H]1C[C@H](C)[O:3][C:1]1(N)[NH2:2] → C[C@@H](C[C@H](C)[OH:3])[C:1](N)=[NH:2] (rearrangement): broken C1-O3, N2-H4; formed O3-H4; energy change 4 kcal/mol

C[C@H]1C[C@H](C)[C:1]([NH2:2])([NH2:3])O1 → C[C@H]1C[C@H](C)[C:1](=[NH:3])O1.[NH3:2] (loss of ammonia): broken C1-N2, N3-H4; formed N2-H4; energy change 8 kcal/mol

C[C@H]1C[C@H:2]([CH3:1])[O:3]C1(N)N → CC(C[CH:2]=[CH2:1])C(N)(N)[OH:3] (rearrangement): broken C1-H4, C2-O3; formed O3-H4; energy change 13 kcal/mol

C[C@@H]1C[C@@H:1](C)[C:2](N)([NH2:3])O1 → CC(C[CH2:1]C)O[C:2](N)=[NH:3] (rearrangement): broken C1-C2, N3-H4; formed C1-H4; energy change 2 kcal/mol

C[C@@H]1C(N)(N)[O:3][C@@H:1](C)[CH2:2]1 → CC(C(N)(N)[OH:3])/[CH:2]=[CH:1]\C (rearrangement): broken C1-O3, C2-H4; formed O3-H4; energy change 12 kcal/mol

* * *

C[CH2:1][C@H:2](C)[C@H:3](O)C=[S:4] → C/[CH:1]=[CH:2]/C.O/[CH:3]=C\[SH:4] (fragmentation): broken C1-H5, C2-C3; formed S4-H5; energy change 21 kcal/mol

CC[C@H:1]([CH3:2])[C@H:3](O)C=[S:4] → CC[CH:1]=[CH2:2].O/[CH:3]=C/[SH:4] (fragmentation): broken C1-C3, C2-H5; formed S4-H5; energy change 27 kcal/mol

CC[C@H](C)[C@H:1](O)C=[S:2] → CCC(C)/[C:1](O)=C\[SH:2] ([1,3] hydrogen shift): broken C1-H3; formed S2-H3; energy change -2 kcal/mol

CC[C@H:1](C)[C@@H:2](C=S)[OH:3] → CC/[C:1](C)=[CH:2]/C=S.[OH2:3] (loss of water): broken C1-H4, C2-O3; formed O3-H4; energy change 8 kcal/mol

CC[C@H](C)[C@H:1]([OH:2])[CH:3]=S → CCC(C)[CH:1]=[C:3]=S.[OH2:2] (loss of water): broken C1-O2, C3-H4; formed O2-H4; energy change 14 kcal/mol

CC[C@@H:1](C)[C@H:2](C=S)[OH:3] → CC[CH2:1]C.S=C[CH:2]=[O:3] (fragmentation): broken C1-C2, O3-H4; formed C1-H4; energy change 19 kcal/mol

* * *

CC1O/C(=N/O)[C:1](O)=C1[OH:2] → C[C@@H]1O/C(=N/O)[C@@H:1](O)C1=[O:2] (rearrangement): broken O2-H3; formed C1-H3; energy change 3 kcal/mol

CC1C([OH:2])=C(O)/C(=N\O)[O:1]1 → CC1C([O-:2])=C(O)/C(=N\O)[OH+:1]1 ([1,4] hydrogen shift): broken O2-H3; formed O1-H3; energy change 54 kcal/mol